Lowest calculated barriers found (gas phase, electronic energies; reactants and products apart; closed-shell steps only)

Reactions of CC(=O)OCOC(=O)OC[Si](C)(C)C
→ CC(=O)OCO[C]OCO[Si](C)(C)C: ΔE 29.8 ± 1.0 kcal/mol, Ea = 87.8 ± 1.0 kcal/mol
→ CCOC(=O)OC[Si](C)(C)C.O=C=O: ΔE -13.0 ± 1.0 kcal/mol, Ea = 94.3 ± 1.0 kcal/mol

Reactions of N#CSC1=CC1.SC1COCS1
→ N=C(SC1=CC1)SC1COCS1: ΔE -17.4 ± 0.8 kcal/mol, Ea = 46.6 ± 0.9 kcal/mol
→ C/C=[C-]\[S+](C#N)SC1COCS1: ΔE 6.2 ± 0.9 kcal/mol, Ea = 51.2 ± 0.8 kcal/mol

Reactions of F[C@]12CC[C@H](CO1)C2
→ OCC1CC=C(F)C1: ΔE 11.0 ± 0.6 kcal/mol, Ea = 71.5 ± 0.6 kcal/mol
→ OCC1C=C(F)CC1: ΔE 9.6 ± 0.6 kcal/mol, Ea = 82.4 ± 0.6 kcal/mol
→ O=C[C@H]1CC[C@H](F)C1: ΔE -1.9 ± 0.6 kcal/mol, Ea = 86.9 ± 2.1 kcal/mol

Reactions of C#CPNOC.FC#CS
→ C=C(PNOC)C(F)=C=S: ΔE -63.8 ± 0.7 kcal/mol, Ea = 18.1 ± 0.7 kcal/mol
→ CONPc1c[sH+][c-]c1F: ΔE -28.4 ± 0.7 kcal/mol, Ea = 28.2 ± 0.7 kcal/mol

Reactions of CC[C@]1(N)C(Br)=C[C@H](F)[C@H]1C
→ CCC1(N)C(C)=CC=C1Br.F: ΔE 8.7 ± 0.8 kcal/mol, Ea = 56.4 ± 0.8 kcal/mol
→ C=C.C[C@H]1C(N)=C(Br)C[C@@H]1F: ΔE 20.4 ± 0.8 kcal/mol, Ea = 57.5 ± 0.8 kcal/mol
→ CC[C@]1([NH3+])C(Br)=C[C-](F)[C@H]1C: ΔE 55.5 ± 0.8 kcal/mol, Ea = 60.0 ± 0.8 kcal/mol
→ CC[C@]12N[C@@]1(Br)C[C@H](F)[C@H]2C: ΔE 8.8 ± 0.8 kcal/mol, Ea = 78.0 ± 0.8 kcal/mol
→ CC[C@]1(N)C(Br)=C=C[C@H]1C.F: ΔE 72.5 ± 0.8 kcal/mol, Ea = 78.3 ± 0.8 kcal/mol
→ C/C=C(/N)[C@H](C)[C@@H](F)/C=C/Br: ΔE 17.6 ± 0.8 kcal/mol, Ea = 79.7 ± 0.8 kcal/mol
→ CC[C@@]12N[C@@H]([C@H](F)[C@H]1C)[C@H]2Br: ΔE 15.2 ± 0.8 kcal/mol, Ea = 84.0 ± 2.2 kcal/mol
→ CCC(=N)/C(Br)=C\C(F)CC: ΔE 12.4 ± 0.8 kcal/mol, Ea = 99.0 ± 0.8 kcal/mol
→ CC.C[C@H]1C(=N)C(Br)=C[C@@H]1F: ΔE 14.2 ± 0.8 kcal/mol, Ea = 103.5 ± 0.8 kcal/mol

Reactions of C=C1CC(=C=O)C1=O
→ O=C1C[C@]23C[C@@]12C3=O: ΔE 38.7 ± 0.3 kcal/mol, Ea = 74.0 ± 2.0 kcal/mol
→ C=C1C=C([C]O)C1=O: ΔE 55.8 ± 0.3 kcal/mol, Ea = 90.6 ± 0.5 kcal/mol
→ C#CC(=O)C(C)=C=O: ΔE 9.4 ± 0.3 kcal/mol, Ea = 106.0 ± 0.3 kcal/mol